Calculated reactions, lowest barriers found (gas phase, no zero-point energy; relative to separate molecules; ±3 kJ/mol)

Reactions of CS.O=Cc1ccncc1

| product | barrier (kJ/mol) | reaction energy (kJ/mol) |
|---|---|---|
| CSC(O)c1ccncc1 | 143 | -59 |
| CSC1(C=O)C=CN=CC1 | 226 | 40 |
| CSC1CC(C=O)=CC=N1 | 244 | 29 |
| O=CC1=CCN=CC1CS | 301 | 26 |